Computed reactions, easiest found (electronic energies, gas phase; products apart; closed-shell steps only; machine-learned potential)

Reactions of NC(=O)CC1CC1
- N=C(O)CC1CC1: reaction energy 44 ± 2 kJ/mol   barrier 190 ± 2 kJ/mol  ([1,3] hydrogen shift)
- N/C(O)=C\C1CC1: reaction energy 95 ± 2 kJ/mol   barrier 278 ± 2 kJ/mol  ([1,3] hydrogen shift)
- C=C(C)CC(N)=O: reaction energy -38 ± 2 kJ/mol   barrier 293 ± 9 kJ/mol
- N.O=C=CC1CC1: reaction energy 159 ± 2 kJ/mol   barrier 320 ± 2 kJ/mol  (loss of ammonia)
- CC/C=C/C(N)=O: reaction energy -35 ± 2 kJ/mol   barrier 324 ± 9 kJ/mol
- CC1CC1.N=C=O: reaction energy 68 ± 2 kJ/mol   barrier 362 ± 2 kJ/mol  (loss of isocyanic acid)

---

Reactions of CC1=NCC1(C)C=O
- C=N/C(C)=C(/C)C=O: reaction energy -11 ± 2 kJ/mol   barrier 114 ± 2 kJ/mol  (ring opening)
- C=C=NC/C(C)=C/O: reaction energy 62 ± 2 kJ/mol   barrier 245 ± 2 kJ/mol
- C[C@]12C=N[C@@]1(C)[C@H]2O: reaction energy 130 ± 2 kJ/mol   barrier 294 ± 2 kJ/mol
- C=C1NCC1(C)C=O: reaction energy 22 ± 2 kJ/mol   barrier 316 ± 2 kJ/mol  ([1,3] hydrogen shift)

---

Reactions of C=C(N)CN=C=NC
- C=C1CN/C(=N/C)N1: reaction energy -79 ± 2 kJ/mol   barrier 247 ± 2 kJ/mol
- C/N=C1\CC(=N)CN1: reaction energy -75 ± 2 kJ/mol   barrier 255 ± 2 kJ/mol
- C=C=N.C=N/C=N/C: reaction energy 150 ± 2 kJ/mol   barrier 322 ± 2 kJ/mol
- C#CN.C=N/C=N/C: reaction energy 209 ± 2 kJ/mol   barrier 346 ± 2 kJ/mol

---

Reactions of CCC(C)C1=CNN1
- CCC(C)C(=N)C=N: reaction energy -174 ± 2 kJ/mol   barrier 120 ± 2 kJ/mol  (ring opening)
- CC[C@H](C)[C@@H]1C=[NH+][N-]1: reaction energy 74 ± 2 kJ/mol   barrier 186 ± 2 kJ/mol  ([1,2] hydrogen shift)
- CCC(C)C1=[NH+][N-]C1: reaction energy 75 ± 2 kJ/mol   barrier 190 ± 2 kJ/mol  ([1,2] hydrogen shift)
- CC[C@H](C)[C@H]1[C]NN1: reaction energy 132 ± 2 kJ/mol   barrier 244 ± 2 kJ/mol  ([1,2] hydrogen shift)